Isomers, calculated energies in kcal/mol (electronic energies, gas phase; best shapes found; machine-learned potential, ±0.6 kcal/mol)

CC#CN(C)N  0
C=C[C]N(C)N  12
C/C=[C-]/[N+](C)=N  14

CO/C=N\CSC=N  0
COC1C=NCSN1  2
CONC1C=NCS1  24
C=NCC(=S)NOC  31
CO/N=C/C=N\CS  33

C[C@@]1(N=O)CCO[C@H]1N  0
CC(C=N)(CCO)N=O  12
CC(C#[NH+])(CCO)N[O-]  38

O=C[NH+]1BC=C([O-])O1  0
BOC1=COC=NO1  19
BC1OC=NOC1=O  26
[O+]#CC1[BH2-]OC=NO1  30

CCCC=N  0
CC/C=C\N  2
CCC[C]N  35